Computed barriers for different R in [R]C1CN1 with formic acid (electronic energies, gas phase; reactants and products apart; lowest routes found; ±0.6 kcal/mol)

R = trifluoromethyl: FC(F)(F)C1CN1.O=CO → O.O=CN1CC1C(F)(F)F

| R | barrier (kcal/mol) | reaction energy (kcal/mol) |
|---|---|---|
| hydroxy | 40.0 | +2.1 |
| H | 38.9 | +1.6 |
| difluoromethyl | 42.7 | +4.7 |
| amino | 40.2 | +1.2 |
| trifluoromethyl | 45.1 | +4.2 |
| chloromethyl | 41.2 | +2.6 |
| oxiranyl | 41.0 | +2.9 |
| cyclopropyl | 39.5 | +2.5 |
| trifluoromethoxy | 44.2 | +3.8 |